Loss of hydrogen bromide, calculated reaction energy and barrier (gas phase, no zero-point energy; products apart; closed-shell steps only; machine-learned potential)

reaction energy, barrier in kJ/mol
C/C=N/BC(C)Br>>Br.C=CB/N=C/C  137 ± 2  201 ± 2
CC(=O)CC(C)(O)Br>>Br.CC(=O)CC(C)=O  57 ± 3  132 ± 2
C=C(Br)C(O)(C=O)CN>>Br.C#CC(O)(C=O)CN  140 ± 3  293 ± 3
CC#C[C@](S)(Br)[C@H](C=O)CC>>Br.CC#CC(=S)C(C=O)CC  42 ± 3  146 ± 9
CC1=C(C(F)Br)OCC1>>Br.C=C1CCO/C1=C/F  90 ± 3  178 ± 3
CC1=C(C(F)Br)OCC1>>Br.CC1=CCO/C1=C/F  70 ± 3  195 ± 3
C=C(C(C)Br)N(C)C(C)C>>Br.C=CC(=C)N(C)C(C)C  92 ± 3  187 ± 3
CC(=O)CC(C)(O)Br>>Br.CC(=O)/C=C(\C)O  83 ± 3  157 ± 2
CC/C(Br)=C(\Cl)C(C)O>>Br.CC=C=C(Cl)C(C)O  132 ± 3  274 ± 3
ClC[C@]1(Cl)CC[C@@H]1Br>>Br.ClCC1(Cl)C=CC1  110 ± 3  262 ± 2
CC(C)=NC(=O)Br>>Br.C=C(C)N=C=O  51 ± 2  120 ± 2
CC[C@](Br)(CC(C)=O)[C@@H](C)N>>Br.C/C=C(\CC(C)=O)C(C)N  89 ± 3  198 ± 3